Calculated relative energies of isomers, kcal/mol (gas phase, no zero-point energy; best shapes found; ±0.5 kcal/mol)

isomer,energy
NC1=CC(N)OC1,0.0
NC1(N)C=COC1,4.7
C=COCC(=N)N,8.1
NC1(N)CC1C=O,9.3
N[C@]12COC[C@H]1N2,21.7
NC1(N)[CH-][O+]=CC1,51.1

---

isomer,energy
N=N/C=N/C(=O)O,0.0
O=C(O)N1C=NN1,17.6
O=C(O)N1C=[NH+][N-]1,34.0
OC1(O)C2N=NN21,60.1

---

isomer,energy
CCC1(C)CC(=O)OC1=O,0.0
C[C@@H]1[C@@]2(C)CC(=O)O[C@@]12O,31.7
C[C@H]1C(=O)[C@]1(C)CC(=O)O,43.5
CC1=C2OC(O)(O)CC12C,94.7

---

isomer,energy
C/C(O)=C(/C)CC=S,0.0
C=C(C)C(C)(O)C=S,0.9
C=C1C[C@H](S)[C@]1(C)O,4.9
C[C@@]12C[C@H](S)[C@]1(C)O2,13.2